Isomers by computed energy, eV (gas phase, electronic energies; best shapes found)

CC#COC1CCC(Br)=C1Br  0.00
C=C(Br)/C(Br)=C(\C)OC#CC  0.79 ± 0.03
C=C(Br)/C(Br)=C1\CC(C)[C]O1  0.91 ± 0.03

O=N/C=C1/CCO1  0.00
C#CCCON=O  0.65 ± 0.02
C1=CCONOC=1  1.95 ± 0.02
ON1C=C=CCO1  2.23 ± 0.02

CC(=C=O)C=C=O  0.00
C=C(O)C=C=C=O  0.46 ± 0.02
O=C=C1C=C(O)C1  0.68 ± 0.02
O=C1[C@H]2C(O)=C[C@@H]12  1.55 ± 0.02
O=CC1=CC(O)=C1  1.82 ± 0.02

C=C1CC=CC1C=O  0.00
C1=C2CCC=C2CO1  0.10 ± 0.01
C1=CC2=C(C1)COC2  0.19 ± 0.01
C1=C2COCC2=CC1  0.19 ± 0.01
C1=CC2COCC2=C1  0.26 ± 0.01